Computed reactions, easiest found (gas phase, electronic energies; reactants and products apart; closed-shell steps only)

**[BH3-]/[O+]=C\CC(=C)C**

| product | barrier (kJ/mol) | reaction energy (kJ/mol) |
|---|---|---|
| BO/C=C/C(=C)C.[H][H] | 91 ± 2 | -37 ± 2 |

**C=NC(F)(CO)OCO**

| product | barrier (kJ/mol) | reaction energy (kJ/mol) |
|---|---|---|
| C/N=C(\F)CO.O=CO | 163 ± 3 | -44 ± 3 |
| C/N=C(/F)CO.O=CO | 193 ± 3 | -17 ± 3 |
| C=NC(O)(F)CO.C=O | 216 ± 3 | 56 ± 3 |
| OCC1(F)NCOCO1 | 222 ± 3 | -48 ± 3 |
| C=O.OC/N=C(/F)CO | 226 ± 3 | 77 ± 3 |
| OCOC1(F)COCN1 | 235 ± 3 | -38 ± 3 |
| C=N/C(=C\O)OCO.F | 244 ± 3 | 71 ± 3 |

**CC#CCSN.ON1OCCO1**

| product | barrier (kJ/mol) | reaction energy (kJ/mol) |
|---|---|---|
| C/C(=C\CSN)ON1OCCO1 | 210 ± 4 | -125 ± 4 |

**CO[C@@]1([SiH3])[C@@H](C)[C@H]1C**

| product | barrier (kJ/mol) | reaction energy (kJ/mol) |
|---|---|---|
| C.C=CC(C)C(=O)[SiH3] | 287 ± 9 | -19 ± 2 |

**CC/C(Cl)=C(\N)CC(C)C**

| product | barrier (kJ/mol) | reaction energy (kJ/mol) |
|---|---|---|
| C=C(N)C(Cl)CC.C=CC | 254 ± 3 | 104 ± 3 |
| CC=C=C(N)CC(C)C.Cl | 290 ± 3 | 133 ± 3 |
| CC[C@]1(Cl)C[C@@H](C)C[C-]1[NH3+] | 379 ± 3 | 227 ± 3 |

**CC(S)(Cl)C1(/N=C/Cl)CC1**

| product | barrier (kJ/mol) | reaction energy (kJ/mol) |
|---|---|---|
| C[C@]1(Cl)S[C@H](Cl)NC12CC2 | 154 ± 3 | -65 ± 3 |
| CC(=S)C1(/N=C/Cl)CC1.Cl | 155 ± 3 | 47 ± 3 |
| C[C-]([SH+]Cl)C1(/N=C/Cl)CC1 | 175 ± 3 | 119 ± 3 |
| C=C(S)C1(/N=C/Cl)CC1.Cl | 180 ± 3 | 61 ± 3 |
| C[C@](S)(Cl)C1=N[C@H](Cl)CC1 | 194 ± 9 | -127 ± 3 |
| CC(=S)Cl.ClCN=C1CC1 | 249 ± 3 | 128 ± 3 |
| C=C(Cl)C1(/N=C/Cl)CC1.S | 290 ± 9 | 78 ± 3 |
| C.S=C(Cl)C1(/N=C/Cl)CC1 | 363 ± 9 | 73 ± 3 |